Calculated relative energies of isomers, kJ/mol (gas phase, electronic energies; best shapes found; machine-learned potential, ±1.8 kJ/mol)

CC1=N[SiH2]CO1 < C=C1N[SiH2]CO1 < CC1=[NH+][SiH-]CO1 < C=C=N[SiH2]CO
0, 54, 109, 120